[1,3] hydrogen shift, calculated barrier and reaction energy (electronic energies, gas phase; closed-shell steps only; machine-learned potential)

barrier, reaction energy in kcal/mol
CCOC1=CCC(=O)O1 → CCOc1ccc(O)o1: 79.2 ± 0.4, +15.4 ± 0.4
CC(C#N)C(O)=S → C/C(C#N)=C(/O)S: 58.7 ± 0.5, +6.7 ± 0.5
S=C1CNNC(=S)S1 → S=C1NNC=C(S)S1: 63.7 ± 0.6, +10.6 ± 0.6
OC1=NCCC1CF → O=C1NCCC1CF: 40.5 ± 0.6, -12.5 ± 0.6
O=C1CC=C(F)OC1 → OC1=CC=C(F)OC1: 70.8 ± 0.6, +7.3 ± 0.6
C/N=C(/O)CCS → CNC(=O)CCS: 33.3 ± 0.5, -14.6 ± 0.5
C=C(SC=O)P(=[OH+])=C([S-])CS → C=C(SC=O)P(O)/C(S)=C\S: 61.6 ± 0.8, +4.2 ± 0.8
COC1ON=C(C)C1=S → C=C1NOC(OC)C1=S: 79.2 ± 0.7, +17.2 ± 0.6
C#CB1CCC(N)=CS1 → C#CB1CCC(=N)CS1: 61.1 ± 0.6, -0.9 ± 0.6
C/C(S)=C(/C)Cl → CC(=S)C(C)Cl: 56.8 ± 0.4, -1.4 ± 0.4
CCO[SiH2]C(C)C(C)=N → CCO[SiH2]/C(C)=C(/C)N: 83.7 ± 0.7, +0.9 ± 0.6
CNSC(N)/C=N/CS → CNS/C(N)=C\NCS: 63.5 ± 0.7, +0.8 ± 0.6
COCCNC(=N)S → COCCNC(N)=S: 27.1 ± 0.6, -12.9 ± 0.6
C#CC(O)(CC)C(O)=S → C#CC(O)(CC)C(=O)S: 31.1 ± 0.6, -2.3 ± 0.6
CBC(C)/C=N/C → CB/C(C)=C\NC: 42.2 ± 0.5, -5.7 ± 0.5
COC1=CCCCP1 → C[OH+]C1=CCCC[P-]1: 65.8 ± 0.6, +62.3 ± 0.6
CC1=CC(C)(/C=C/O)C1 → CC1=CC(C)(CC=O)C1: 62.4 ± 0.4, -8.4 ± 0.4
CCO[SiH2]C(C)C(C)=N → C=C(N)C(C)[SiH2]OCC: 66.6 ± 0.6, +4.7 ± 0.6